Loss of carbon dioxide: 4 computed examples (electronic energies, gas phase; products apart; closed-shell steps only; machine-learned potential)

(reaction energy, barrier; kcal/mol)
O=C(O)C(=S)C(=O)C(F)CBr → O=C=O.OC(=C=S)C(F)CBr: 4.3 ± 0.8, 36.1 ± 2.1
C=CC(CC)C(=O)OC=O → CC/C=C\CC=O.O=C=O: -8.2 ± 0.4, 51.0 ± 0.4
COC(=O)SC(=O)CO → COC(=S)CO.O=C=O: -8.9 ± 0.6, 72.0 ± 0.6
O=C(O)C(=S)C(=O)C(F)CBr → O=C(C=S)C(F)CBr.O=C=O: -8.5 ± 0.8, 72.2 ± 0.8